Ring opening, calculated (electronic energies, gas phase; machine-learned potential)

barrier, reaction energy in kJ/mol
- N#CC1=C(F)OC2=CC21 → N#Cc1cc[c-][o+]c1F: 52 ± 3, -133 ± 3
- C[Si@H]1C=CN[C@@H]2CC=C21 → C=CC1=CNC=C[SiH]1C: 92 ± 3, -96 ± 3
- SC1=CCO1 → C=CC(=O)S: 99 ± 1, -143 ± 1
- C=C1N=C2[C@H]1C[C@@H]2Cl → C=C=NC1=CCC1Cl: 112 ± 2, -96 ± 2
- C[C@H]1C[N+]([Si@H](Cl)[BH-]=C=S)=C1S → C=[N+](/C(S)=C/C)[SiH](Cl)[BH-]=C=S: 143 ± 4, +43 ± 3
- C[C@]1(O)CC(=S)[C@H](O)N1 → C=C([S-])C(O)/[NH+]=C(\C)O: 147 ± 3, +90 ± 3
- CC1=CS/C1=C\F → CC(=C=CF)C=S: 150 ± 2, +43 ± 2
- CN1COC1(Cl)N(S)CO → C=[N+](C)C([O-])(Cl)N(S)CO: 153 ± 3, -9 ± 3
- CN1NC1(C)CO → C[C-](CO)[N+](C)=N: 201 ± 2, +36 ± 2
- OC1(SCCCCl)CN1 → [CH2-]/[NH+]=C(\O)SCCCCl: 213 ± 9, +87 ± 3
- NCC1(CN)BN1 → [BH+]N[C-](CN)CN: 214 ± 9, +205 ± 9
- C=CCC#C[C@H]1S[C@@H]1C → C=CCC#C[CH-]/[S+]=C\C: 220 ± 9, +128 ± 3
- CCN1C(C)P1C → C/C=P(/C)=N/CC: 221 ± 9, +57 ± 2